Loss of carbon dioxide, calculated (gas phase, no zero-point energy; products apart; closed-shell steps only; from a machine-learned potential)

(barrier, reaction energy; eV)
C[C@]12OC(=O)O[C@H]1O2>>CC(=O)C=O.O=C=O  1.05 ± 0.01  -0.81 ± 0.02
C/C(=C/Br)C1COSC(=O)O1>>CC1=CCOSC1Br.O=C=O  1.96 ± 0.03  -0.87 ± 0.03
NC=C=CC(=O)O>>C#CCN.O=C=O  2.05 ± 0.02  -0.01 ± 0.02
NC=C=CC(=O)O>>C=C=CN.O=C=O  2.99 ± 0.02  -0.13 ± 0.02